Isomers, calculated energies in eV (electronic energies, gas phase; best shapes found; from a machine-learned potential, ±0.02 eV)

isomer,energy
CC(=O)[C@@]1(S)C[C@@H]1C,0.00
C/C(O)=C1/SCC1C,0.11
C/C([O-])=C1/[SH+]CC1C,1.80